[R]C1=CC(=O)OC1=O with hydrogen fluoride (addition): calculated barriers against R (gas phase, no zero-point energy; relative to separate molecules; closed-shell steps only; lowest routes found; from a machine-learned potential, ±0.8 kcal/mol)

R = ethyl: CCC1=CC(=O)OC1=O.F → CC[C@H]1C(=O)OC(=O)[C@@H]1F

| R | barrier (kcal/mol) | reaction energy (kcal/mol) |
|---|---|---|
| isopropyl | 58.5 | -2.3 |
| methylsulfonyl | 50.8 | -10.3 |
| carboxy | 54.1 | -5.3 |
| hydroxy | 69.1 | +4.4 |
| propargyl | 59.0 | -3.6 |
| mercapto | 62.8 | +2.2 |
| difluoromethyl | 54.5 | -7.3 |
| chloromethyl | 57.2 | -4.5 |
| H | 54.9 | -6.2 |
| ethyl | 58.9 | -1.8 |
| allyl | 58.1 | -3.5 |
| dimethylphosphino | 55.1 | -3.8 |
| acetoxy | 61.4 | -3.9 |
| dimethylamino | 69.6 | +8.0 |
| aminomethyl | 58.3 | -4.1 |
| acetyl | 52.4 | -5.7 |
| chloro | 60.8 | -2.4 |